Loss of water, calculated (electronic energies, gas phase; products apart; closed-shell steps only; machine-learned potential)

(barrier, reaction energy; kJ/mol)
C[Si](C)(C)C(O)COC(F)(F)F | C[Si](C)(C)/C=C/OC(F)(F)F.O | 290 ± 4 | 33 ± 4
CC[C@@H](N)[C@@H](C)NO | CCC(N)C(C)=N.O | 260 ± 2 | -120 ± 2
CCOC(O)(CC)C(C)C | C/C=C(\OCC)C(C)C.O | 286 ± 2 | 82 ± 2
CCSC(C)(S)CCO | C=CC(C)(S)SCC.O | 300 ± 3 | 49 ± 3
C[Si](C)(C)C(O)CC(F)(F)F | C[Si](C)(C)/C=C\C(F)(F)F.O | 278 ± 3 | 55 ± 3
C[Si](C)(C)C(O)CBr | C[Si](C)(C)/C=C\Br.O | 293 ± 2 | 48 ± 2
CC(O)(F)/C(Cl)=C(/N)NP | C/C(F)=C(Cl)/C(N)=N/P.O | 158 ± 3 | 69 ± 3
C=CC(C)NCO | C=CC(C)N=C.O | 233 ± 2 | 51 ± 2
C[Si](C)(C)C(O)CB(O)O | C[Si](C)(C)/C=C\B(O)O.O | 287 ± 3 | 50 ± 3
C[C@@H](N)C(O)(O)[C@H](N)CNN | CC(N)/C(O)=C(\N)CNN.O | 344 ± 3 | 82 ± 3